Calculated relative energies of isomers, eV (gas phase, no zero-point energy; best shapes found; ±0.02 eV)

| isomer | energy |
|---|---|
| C/C(CCF)=C(\N)[SiH3] | 0.00 |
| CC/C(CF)=C(/N)[SiH3] | 0.03 |
| CCC(CF)C(=N)[SiH3] | 0.05 |
| C[C@H]1[C@H](CF)[C@@]1(N)[SiH3] | 0.41 |
| CC(CCF)C(N)=[SiH2] | 0.92 |
| C[C-]1[C@H](CF)[C@@]1([NH3+])[SiH3] | 3.25 |

| isomer | energy |
|---|---|
| CC#CC1COC1=O | 0.00 |
| CC#CC(=C=O)CO | 0.60 |
| CC#CC1=C(O)OC1 | 1.13 |
| CC1=C=C(C=O)CO1 | 1.42 |
| C=C=C1C(O)=C1CO | 2.67 |